Calculated reactions (gas phase, electronic energies; reactants and products apart; closed-shell steps only)

O=C(O)[C:2]12O[S+:4]1[CH-:3]2.O=C1[C@@H]2C[C@]12[SH:1] → O=C1[C@@H]2C[C@]12[S:1][C@H:3]1[C@H:2](C(=O)O)O[S:4]1 (two become one): broken S1–H5, C2–S4; formed S1–C3, H5–C2; activation energy 40.9 ± 2.3 kcal/mol; ΔE -18.1 ± 0.9 kcal/mol

O=C1[C@H]2[C@]1(S)[CH2:1]2.OC(=[O:2])[C:3]12O[S+:5]1[CH-:4]2 → O=C1[C@H]2[C@]1(S)[C@@H:1]2[C@H:4]1[C:3](=C(O)[OH:2])O[S:5]1 (two become one): broken C1–H6, C3–S5; formed C1–C4, H6–O2; activation energy 65.1 ± 0.9 kcal/mol; ΔE +5.8 ± 0.9 kcal/mol

CP(C)(=O)[C@@H]1OC[C@H:2]([Cl:3])[CH2:1]1 → CP(C)(=O)C1OC[CH:2]=[CH:1]1.[ClH:3] (loss of hydrogen chloride): broken C1–H4, C2–Cl3; formed Cl3–H4; activation energy 57.8 ± 0.7 kcal/mol; ΔE +19.8 ± 0.7 kcal/mol

CP([C@H]1C[C@@H](Cl)CO1)([CH3:1])=[O:2] → CP(C1CC(Cl)CO1)(=[CH2:1])[OH:2] ([1,3] hydrogen shift): broken C1–H3; formed O2–H3; activation energy 58.9 ± 0.7 kcal/mol; ΔE +37.7 ± 0.7 kcal/mol

C[P:2](C)([C@H]1C[C@@H:1]([Cl:4])CO1)=[O:3] → C[P:2]1(C)([Cl:4])C2C[CH:1](CO2)[O:3]1 (rearrangement): broken C1–Cl4; formed C1–O3, P2–Cl4; activation energy 70.1 ± 0.7 kcal/mol; ΔE +13.0 ± 0.7 kcal/mol

C[P:3](C)(=O)[C@H:1]1C[C@@H](Cl)[CH2:2]O1 → C[PH:3](C)=O.ClC1C[CH:1]=[O+][CH-:2]1 (fragmentation): broken C1–P3, C2–H4; formed P3–H4; activation energy 89.9 ± 0.8 kcal/mol; ΔE +73.4 ± 0.7 kcal/mol

CC(C)CC[CH:1]([Br:2])[SH:3] → CC(C)CC[CH:1]=[S:3].[BrH:2] (loss of hydrogen bromide): broken C1–Br2, S3–H4; formed Br2–H4; activation energy 37.0 ± 0.6 kcal/mol; ΔE +17.8 ± 0.6 kcal/mol

CC(C)C[CH2:1][CH:2](S)[Br:3] → CC(C)C/[CH:1]=[CH:2]/S.[BrH:3] (loss of hydrogen bromide): broken C1–H4, C2–Br3; formed Br3–H4; activation energy 44.6 ± 0.6 kcal/mol; ΔE +19.0 ± 0.6 kcal/mol

CC(C)C[CH2:1][CH:2](Br)[SH:3] → CC(C)C/[CH:1]=[CH:2]/Br.[SH2:3] (loss of hydrogen sulfide): broken C1–H4, C2–S3; formed S3–H4; activation energy 73.4 ± 2.1 kcal/mol; ΔE +20.9 ± 0.6 kcal/mol

CC(C)CC[CH:1](Br)[SH:2] → CC(C)CC[C:1](Br)=[S:2].[H:3][H:4] (loss of hydrogen): broken C1–H3, S2–H4; formed H3–H4; activation energy 84.5 ± 0.6 kcal/mol; ΔE +30.0 ± 0.6 kcal/mol

C=C[C@H:3](C=[O:4])C[C@H](CCl)[CH:2]=[CH2:1] → C=C[C:3]1=C[O:4][C@@H:2]([CH3:1])[C@@H](CCl)C1 (rearrangement): broken C3–H5; formed C1–H5, C2–O4; activation energy 45.4 ± 0.8 kcal/mol; ΔE -16.8 ± 0.8 kcal/mol

C=C[C@H](C=O)C[C@@H:1](C=C)[CH2:2][Cl:3] → C=CC(C=O)C[C:1](C=C)=[CH2:2].[ClH:3] (loss of hydrogen chloride): broken C1–H4, C2–Cl3; formed Cl3–H4; activation energy 55.7 ± 0.8 kcal/mol; ΔE +13.0 ± 0.8 kcal/mol

C=C[C@@H](CCl)C[C@H:1]([CH:2]=C)[CH:3]=O → C=CC(CCl)C[CH:1]=[C:2]=C.O=[CH2:3] (loss of formaldehyde): broken C1–C3, C2–H4; formed C3–H4; activation energy 87.5 ± 0.8 kcal/mol; ΔE +39.9 ± 0.8 kcal/mol

CC(C)[C@H]1CO[C@@H:1]([O:3]S(=O)(O)=[O:4])[CH2:2]1 → CC(C)C1CO[CH:1]=[CH:2]1.O=S(O)(=[O:3])[OH:4] (fragmentation): broken C1–O3, C2–H5; formed O4–H5; activation energy 33.5 ± 0.9 kcal/mol; ΔE +23.4 ± 0.9 kcal/mol

CC(C)[C@H]1CO[C@@H]([O:1]S(=O)(=O)[OH:2])C1 → CC(C)[C@H]1CO[C@@H]([OH+:1]S(=O)(=O)[O-:2])C1 ([1,3] hydrogen shift): broken O2–H3; formed O1–H3; activation energy 38.7 ± 0.9 kcal/mol; ΔE +14.5 ± 0.9 kcal/mol

CC(C)[C@H]1C[O:1][C@@H:2](OS(=O)(=O)O)[CH2:3]1 → CC(C)C(C[OH:1])/[CH:3]=[CH:2]\OS(=O)(=O)O (rearrangement): broken O1–C2, C3–H4; formed O1–H4; activation energy 95.2 ± 0.9 kcal/mol; ΔE +23.0 ± 0.9 kcal/mol

CC(=O)CC[CH:1]([Br:2])[CH:3]1CC1 → CC(=O)CC[CH:1]=[C:3]1CC1.[BrH:2] (loss of hydrogen bromide): broken C1–Br2, C3–H4; formed Br2–H4; activation energy 66.4 ± 2.1 kcal/mol; ΔE +32.8 ± 0.7 kcal/mol

CC([CH2:1][CH2:2][CH:3](Br)C1CC1)=[O:4] → Br[C:3](C1CC1)=[CH2:2].CC(=[CH2:1])[OH:4] (fragmentation): broken C1–C2, C3–H5; formed O4–H5; activation energy 68.2 ± 0.7 kcal/mol; ΔE +36.4 ± 0.7 kcal/mol

BrC(CCC([CH3:1])=[O:2])C1CC1 → BrC(CCC(=[CH2:1])[OH:2])C1CC1 ([1,3] hydrogen shift): broken C1–H3; formed O2–H3; activation energy 71.9 ± 0.7 kcal/mol; ΔE +12.2 ± 0.7 kcal/mol

CC([CH2:1]CC(Br)C1CC1)=[O:2] → C/C(=[CH:1]/CC(Br)C1CC1)[OH:2] ([1,3] hydrogen shift): broken C1–H3; formed O2–H3; activation energy 73.5 ± 0.7 kcal/mol; ΔE +9.7 ± 0.7 kcal/mol

C[C:1](CCC(Br)[CH:3]1CC1)=[O:2] → C[C@@:1]1([OH:2])CC[C@H](Br)[C:3]12CC2 (rearrangement): broken C3–H4; formed C1–C3, O2–H4; activation energy 75.8 ± 0.7 kcal/mol; ΔE -2.8 ± 0.7 kcal/mol

O=[C:2]([CH2:1]CC(Br)C1CC1)[CH3:3] → BrC(C[CH3:1])C1CC1.O=[C:2]=[CH2:3] (loss of ketene): broken C1–C2, C3–H4; formed C1–H4; activation energy 92.4 ± 0.7 kcal/mol; ΔE +28.2 ± 0.7 kcal/mol

NCCC/N=[CH:1]\[Cl:2] → NCCC[N+]#[C-:1].[ClH:2] (loss of hydrogen chloride): broken C1–Cl2, C1–H3; formed Cl2–H3; activation energy 33.2 ± 0.5 kcal/mol; ΔE +16.7 ± 0.5 kcal/mol

NCC[CH2:1]/[N:2]=[CH:3]\[Cl:4] → NCC[CH2:1][Cl:4].[N:2]#[CH:3] (loss of hydrogen cyanide): broken C1–N2, C3–Cl4; formed C1–Cl4; activation energy 60.5 ± 0.5 kcal/mol; ΔE +6.0 ± 0.5 kcal/mol

Cl/C=N\C[CH2:3][CH2:2][NH2:1] → Cl/C=N\C[CH:3]=[CH2:2].[NH3:1] (loss of ammonia): broken N1–C2, C3–H4; formed N1–H4; activation energy 71.3 ± 0.5 kcal/mol; ΔE +15.7 ± 0.5 kcal/mol

CC[CH:1]([Br:2])[SH:3] → CC[CH:1]=[S:3].[BrH:2] (loss of hydrogen bromide): broken C1–Br2, S3–H4; formed Br2–H4; activation energy 36.8 ± 0.4 kcal/mol; ΔE +17.8 ± 0.4 kcal/mol

CC[CH:1]([Br:2])[SH:3] → CC[CH-:1][SH+:3][Br:2] ([1,2] shift of a group): broken C1–Br2; formed Br2–S3; activation energy 43.2 ± 0.4 kcal/mol; ΔE +28.4 ± 0.4 kcal/mol

C[CH2:1][CH:2](S)[Br:3] → C/[CH:1]=[CH:2]/S.[BrH:3] (loss of hydrogen bromide): broken C1–H4, C2–Br3; formed Br3–H4; activation energy 44.7 ± 0.3 kcal/mol; ΔE +18.8 ± 0.4 kcal/mol

C[CH2:1][CH:2](Br)[SH:3] → C/[CH:1]=[CH:2]/Br.[SH2:3] (loss of hydrogen sulfide): broken C1–H4, C2–S3; formed S3–H4; activation energy 73.1 ± 2.0 kcal/mol; ΔE +20.9 ± 0.3 kcal/mol

C[CH2:1][CH:2](Br)[SH:3] → Br[CH:2]=[S:3].C[CH3:1] (loss of ethane): broken C1–C2, S3–H4; formed C1–H4; activation energy 83.2 ± 0.4 kcal/mol; ΔE +22.8 ± 0.4 kcal/mol

C[CH2:1][CH:2](Br)[SH:3] → C[CH:1]([CH2:2]Br)[SH:3] (rearrangement): broken C1–H4, C2–S3; formed C1–S3, C2–H4; activation energy 96.9 ± 0.3 kcal/mol; ΔE -2.1 ± 0.3 kcal/mol

CC(CCl)([NH2:1])/[N:2]=C(/N)[OH:3] → CC(CCl)([NH2:1])[NH:2]C(N)=[O:3] (rearrangement): broken N1–H4, O3–H5; formed N1–H5, N2–H4; activation energy 41.1 ± 0.6 kcal/mol; ΔE -11.3 ± 0.6 kcal/mol

CC(N)(CCl)/N=[C:1](/[NH2:2])[OH:3] → CC(N)(CCl)N=[C:1]=[O:3].[NH3:2] (loss of ammonia): broken C1–N2, O3–H4; formed N2–H4; activation energy 50.6 ± 0.6 kcal/mol; ΔE +12.7 ± 0.6 kcal/mol

C[C:1](N)(/N=C(/N)[OH:3])[CH2:2]Cl → C/[C:1](N)=N\C(N)=[O:3].Cl[CH3:2] (loss of chloromethane): broken C1–C2, O3–H4; formed C2–H4; activation energy 51.4 ± 0.6 kcal/mol; ΔE +2.8 ± 0.6 kcal/mol

CC(N)(CCl)/[N:1]=C(\O)[NH2:2] → CC(N)(CCl)[NH:1]C(O)=[NH:2] ([1,3] hydrogen shift): broken N2–H3; formed N1–H3; activation energy 55.1 ± 0.6 kcal/mol; ΔE +6.1 ± 0.6 kcal/mol

CC(N)(CCl)/N=[C:1](/[NH2:2])[OH:3] → CC(N)(CCl)N=[C:1]=[NH:2].[OH2:3] (loss of water): broken C1–O3, N2–H4; formed O3–H4; activation energy 65.8 ± 0.6 kcal/mol; ΔE +27.6 ± 0.6 kcal/mol

CC#CC[CH2:1][C@@H:2]([C@H]1CO1)[Br:3] → CC#CC/[CH:1]=[CH:2]/C1CO1.[BrH:3] (loss of hydrogen bromide): broken C1–H4, C2–Br3; formed Br3–H4; activation energy 55.9 ± 0.7 kcal/mol; ΔE +21.5 ± 0.8 kcal/mol

CC#CCC[C@H](Br)[C@H:1]1[CH2:2][O:3]1 → CC#CCCC(Br)[CH2:1][CH:2]=[O:3] (rearrangement): broken C1–O3, C2–H4; formed C1–H4; activation energy 60.6 ± 2.1 kcal/mol; ΔE -21.7 ± 0.7 kcal/mol

CC#CCC[C@H](Br)[C@H:1]1[CH2:2][O:3]1 → CC#CCCC(Br)[C:1]([CH3:2])=[O:3] (rearrangement): broken C1–H4, C2–O3; formed C2–H4; activation energy 63.9 ± 2.1 kcal/mol; ΔE -27.7 ± 0.7 kcal/mol

CC#CCC[C@H:1]([Br:2])[C@H:3]1CO1 → CC#CCC/[CH:1]=[C:3]1/CO1.[BrH:2] (loss of hydrogen bromide): broken C1–Br2, C3–H4; formed Br2–H4; activation energy 66.6 ± 2.1 kcal/mol; ΔE +28.7 ± 0.7 kcal/mol

CC(=C/[NH2:1])/C(C)=[N:2]/O → C/C(C=[NH:1])=C(\C)[NH:2]O ([1,5] hydrogen shift): broken N1–H3; formed N2–H3; activation energy 17.2 ± 0.6 kcal/mol; ΔE +12.1 ± 0.6 kcal/mol

CC(=C/N)/[C:1](=N/[OH:3])[CH3:2] → C/C(=C/N)[C:1]#[N+][O-:3].[CH4:2] (loss of methane): broken C1–C2, O3–H4; formed C2–H4; activation energy 74.8 ± 0.6 kcal/mol; ΔE +29.4 ± 0.6 kcal/mol

CC(=C/[NH2:1])/[C:2](=N/O)[CH3:3] → CC(C=[NH:1])=[C:2]=NO.[CH4:3] (loss of methane): broken N1–H4, C2–C3; formed C3–H4; activation energy 87.7 ± 0.6 kcal/mol; ΔE +38.5 ± 0.6 kcal/mol

C/C(=C\[P:2](C#C[CH2:1]C)[CH3:3])NN → C/C(=C\[P:2]=C=C=[CH:1]C)NN.[CH4:3] (loss of methane): broken C1–H4, P2–C3; formed C3–H4; activation energy 85.4 ± 0.8 kcal/mol; ΔE +24.8 ± 0.8 kcal/mol